Calculated relative energies of isomers, kJ/mol (gas phase, no zero-point energy; best shapes found)

| isomer | energy |
|---|---|
| CC(Br)OS(C)(=O)=O | 0 |
| CS(=O)(=O)OCCBr | 15 ± 2 |
| C=S(=O)(O)OC(C)Br | 199 ± 2 |

| isomer | energy |
|---|---|
| O=CCC(C=O)N1CS1 | 0 |
| O=C/C=C(/CO)N1CS1 | 34 ± 3 |
| O=CCC1(N2CS2)CO1 | 70 ± 3 |
| O/C=C/C1(N2CS2)CO1 | 103 ± 3 |
| C=[O+]/C(CC=O)=N\C[S-] | 194 ± 9 |

| isomer | energy |
|---|---|
| C=C1CC(=O)/C1=C/N=O | 0 |
| C=C1CC(=O)/C1=C\N=O | 9 ± 9 |
| C=C1CC(N=O)C1=C=O | 30 ± 9 |
| O=NC1CC2=C1C(=O)C2 | 153 ± 9 |
| O=NC1=C2[C@@]3(C1)C[C@@]23O | 333 ± 9 |

| isomer | energy |
|---|---|
| CC(OS(C)(=O)=O)C(C)(C)C | 0 |
| C=S(=O)(O)OC(C)C(C)(C)C | 204 ± 3 |
| CC(C)(C)C1(C)OS1(C)(=O)O | 246 ± 3 |